Easiest reactions found, calculated (electronic energies, gas phase; products apart; from a machine-learned potential, ±0.6 kcal/mol)

Reactant: CC(C)(S)OC(Br)CO
Product: CC(C)=S.OCC(O)Br
Reaction energy: +10.1 kcal/mol
Barrier: 44.6 kcal/mol

Reactant: CC(C)(S)OC(Br)CO
Product: C=C(C)S.OCC(O)Br
Reaction energy: +14.5 kcal/mol
Barrier: 59.3 kcal/mol

Reactant: CC(C)(S)OC(Br)CO
Product: C=C(C)OC(Br)CO.S
Reaction energy: +21.3 kcal/mol
Barrier: 61.7 kcal/mol

Reactant: CC(C)(S)OC(Br)CO
Product: C=C(Br)OC(C)(C)S.O
Reaction energy: +15.5 kcal/mol
Barrier: 77.7 kcal/mol

Reactant: CC(C)(S)OC(Br)CO
Product: CC(C)(O)S.O/C=C\Br
Reaction energy: +12.6 kcal/mol
Barrier: 78.1 kcal/mol

Reactant: CC(C)(S)OC(Br)CO
Product: C=O.CC(C)(S)OCBr
Reaction energy: +24.6 kcal/mol
Barrier: 83.9 kcal/mol